Calculated reaction energies (gas phase, no zero-point energy; relative to the pair in contact; products in contact; machine-learned potential, ±3 kJ/mol)

Reactions of O=S(=O)(Cl)CCCl.[CH2-]C#N

| product | reaction energy (kJ/mol) |
|---|---|
| CC#N.O=S(=O)(Cl)C[CH-]Cl | 29 |

Reactions of O=CCS(=O)(=O)Cl.[CH2-]C#N

| product | reaction energy (kJ/mol) |
|---|---|
| CC#N.O=S(=O)(Cl)/C=C\[O-] | -165 |
| C=C=NCC=O.O=S([O-])Cl | -134 |
| C#C[N-]C(O)CS(=O)(=O)Cl | 63 |

Reactions of O=S(=O)(Cl)Cc1ccco1.[CH2-]C#N

| product | reaction energy (kJ/mol) |
|---|---|
| CC#N.O=S([O-])(Cl)=Cc1ccco1 | -123 |
| N#CCC1C=C(CS(=O)(=O)Cl)O[CH-]1 | 95 |

Reactions of CP(C)CS(=O)(=O)Cl.[CH2-]C#N

| product | reaction energy (kJ/mol) |
|---|---|
| CC#N.CP(C)C=S(=O)([O-])Cl | -122 |
| CP(C)CCC#N.O=S([O-])Cl | -277 |

Reactions of C=CCS(=O)(=O)Cl.[CH2-]C#N

| product | reaction energy (kJ/mol) |
|---|---|
| C=CC=S(=O)([O-])Cl.CC#N | -132 |
| CC#N.[CH-]=CCS(=O)(=O)Cl | 70 |

Reactions of O=S(=O)(Cl)CCO.[CH2-]C#N

| product | reaction energy (kJ/mol) |
|---|---|
| CC#N.O=S(=O)(Cl)CC[O-] | -22 |
| CC#N.O=S([O-])(Cl)=CCO | -75 |
| N#CCS(=O)(=O)CCO.[Cl-] | -144 |
| N#CCCCO.O=S=O.[Cl-] | -238 |

Reactions of COCCS(=O)(=O)Cl.O=P([O-])(O)O

| product | reaction energy (kJ/mol) |
|---|---|
| COCCS(=O)(=O)OP(=O)(O)O.[Cl-] | -7 |
| COCCOP(=O)(O)O.O=S([O-])Cl | -62 |
| COP(=O)(O)O.O=S(=O)(Cl)CC[O-] | 179 |

Reactions of CS(=O)(=O)Cl.O=P([O-])(O)O

| product | reaction energy (kJ/mol) |
|---|---|
| CS(=O)(=O)OP(=O)(O)O.[Cl-] | -84 |
| C=S(=O)([O-])Cl.O=P(O)(O)O | 34 |

Reactions of CS(=O)(=O)Cl.C[S-]

| product | reaction energy (kJ/mol) |
|---|---|
| CSC.O=S([O-])Cl | -173 |
| C=S(=O)([O-])Cl.CS | -6 |

Reactions of C[S-].O=S(=O)(Cl)CC1CO1

| product | reaction energy (kJ/mol) |
|---|---|
| CSS(=O)(=O)CC1CO1.[Cl-] | -110 |
| CS.O=S([O-])(Cl)=CC1CO1 | -16 |
| CSCC([O-])CS(=O)(=O)Cl | -69 |
| CSC(C[O-])CS(=O)(=O)Cl | -53 |
| CSOS(=O)CC1CO1.[Cl-] | -20 |

Reactions of CN(C)CS(=O)(=O)Cl.C[S-]

| product | reaction energy (kJ/mol) |
|---|---|
| CSCN(C)C.O=S([O-])Cl | -177 |
| CN(C)C=S(=O)([O-])Cl.CS | 13 |
| CSS(=O)(=O)CN(C)C.[Cl-] | -109 |

Reactions of CC#CCS(=O)(=O)Cl.C[S-]

| product | reaction energy (kJ/mol) |
|---|---|
| CC#CC=S(=O)([O-])Cl.CS | -40 |
| CC#CCSC.O=S([O-])Cl | -189 |
| CC#CCS(=O)[O-].CSCl | -9 |
| C/[C-]=C(/CS(=O)(=O)Cl)SC | 52 |
| CS.[CH2-]C#CCS(=O)(=O)Cl | 81 |